Lowest calculated barriers found (gas phase, electronic energies; products apart; closed-shell steps only; from a machine-learned potential)

{
 "reactant": "OOCB(O)O",
 "reactions_kj_mol": [
  {
   "product": "C=O.OB(O)O",
   "reaction_energy": -284,
   "barrier": 114,
   "error": 2,
   "type": "loss of formaldehyde"
  },
  {
   "product": "O.OB1COO1",
   "reaction_energy": 96,
   "barrier": 167,
   "error": 2,
   "type": "loss of water"
  }
 ]
}

* * *

{
 "reactant": "C/C=C1\\SSN=C1N",
 "reactions_kj_mol": [
  {
   "product": "CC1S/C1=C(/N)N=S",
   "reaction_energy": 198,
   "barrier": 231,
   "error": 9,
   "type": "[1,5] shift of a group"
  },
  {
   "product": "C/C=C1\\SSNC1=N",
   "reaction_energy": 62,
   "barrier": 238,
   "error": 2,
   "type": "[1,3] hydrogen shift"
  },
  {
   "product": "C=CC(=S)/C(N)=N\\S",
   "reaction_energy": 114,
   "barrier": 285,
   "error": 2
  },
  {
   "product": "C=CC1=C(N)NSS1",
   "reaction_energy": 74,
   "barrier": 383,
   "error": 2,
   "type": "[1,5] hydrogen shift"
  }
 ]
}

* * *

{
 "reactant": "N=C[C@@H]1CC[C@H]1O",
 "reactions_kj_mol": [
  {
   "product": "N/C=C/CCC=O",
   "reaction_energy": -41,
   "barrier": 181,
   "error": 2
  },
  {
   "product": "N=CCCCC=O",
   "reaction_energy": -51,
   "barrier": 237,
   "error": 9
  },
  {
   "product": "N=CC1=CCC1.O",
   "reaction_energy": 65,
   "barrier": 303,
   "error": 2,
   "type": "loss of water"
  },
  {
   "product": "N=CC1C=CC1.O",
   "reaction_energy": 82,
   "barrier": 329,
   "error": 2,
   "type": "loss of water"
  },
  {
   "product": "CCC(C=N)C=O",
   "reaction_energy": -45,
   "barrier": 333,
   "error": 2
  }
 ]
}